Computed reactant, transition state and product (gas phase, electronic energies; ±0.6 kcal/mol)

C=C(Cl)N(C)OCC → C/N=C(\C)Cl.CC=O (loss of acetaldehyde)

18
reactant, positions in Å
C 2.1 0.8 -1.3
C 1.4 -0.3 -0.9
Cl 1.0 -1.6 -1.9
N 1.0 -0.5 0.4
C 1.2 0.6 1.4
O -0.4 -1.0 0.5
C -1.3 -0.1 0.0
C -2.7 -0.8 0.1
H 2.3 1.6 -0.7
H 2.5 0.8 -2.3
H 0.7 1.6 1.1
H 2.3 0.7 1.5
H 0.8 0.3 2.3
H -1.1 0.2 -1.0
H -1.4 0.8 0.6
H -3.5 -0.2 -0.3
H -2.6 -1.7 -0.6
H -2.9 -1.1 1.1

18
transition state, 30.6 kcal/mol above the reactant
C 1.0 0.6 -1.2
C 1.2 -0.6 -0.6
Cl 1.0 -2.0 -1.6
N 1.3 -0.8 0.7
C 1.7 0.3 1.5
O -0.6 -0.7 1.1
C -1.3 0.2 0.3
C -2.4 -0.5 -0.5
H 1.2 1.6 -0.7
H 0.8 0.7 -2.3
H 1.3 1.3 1.3
H 2.8 0.4 1.5
H 1.5 0.0 2.5
H -0.5 0.6 -0.5
H -1.6 1.1 0.9
H -2.9 0.2 -1.2
H -2.0 -1.3 -1.0
H -3.2 -0.8 0.2

18
product, -41.4 kcal/mol relative to the reactant
C 1.1 1.2 -1.5
C 1.0 -0.3 -1.1
Cl 0.3 -1.1 -2.5
N 1.3 -0.9 -0.1
C 1.8 -0.3 1.1
O -1.2 1.2 0.7
C -2.2 0.5 0.8
C -2.2 -1.0 0.6
H 1.5 1.8 -0.6
H 1.8 1.3 -2.3
H 2.0 0.8 1.0
H 2.7 -0.8 1.3
H 1.1 -0.4 1.9
H 0.2 1.6 -1.7
H -3.1 1.0 1.0
H -2.8 -1.2 -0.2
H -1.2 -1.4 0.5
H -2.7 -1.4 1.5

Changing bonds at start, saddle and product (Å; atoms numbered as listed): N4–O6 1.41, 1.98, 3.31; C7–H14 1.09, 1.19, 3.61; C1–H14 3.22, 1.72, 1.09